Isomers by computed energy, kJ/mol (gas phase, no zero-point energy; best shapes found; from a machine-learned potential)

isomer,energy
C=NCC1(O)CC(Cl)=NC1=O,0
C=NCOC1=NC(Cl)CC1=O,41 ± 3
C=NCOC1=NC(Cl)C=C1O,75 ± 3
C=NCOC1=C(O)CC(Cl)=N1,104 ± 3
C=NCOC1=NC(Cl)=CC1O,105 ± 3
C=NCO/C(C=O)=N/C(=C)Cl,157 ± 3

isomer,energy
CCCCSC(=O)F,0
CC(CCS)C(=O)F,1 ± 2
C[C@H]1CCS[C@]1(O)F,9 ± 2
C/C(CCS)=C(\O)F,100 ± 2

isomer,energy
CCC(C)(CN)C(C)=O,0
CC[C@]1(C)CNC[C@@H]1O,25 ± 3
CCC(C)(CN)CC=O,31 ± 3
CC[C@](C)(CN)[C@@H]1CO1,122 ± 3
CC[C@](C)(CN)[C@@H]1[CH-][OH+]1,395 ± 3

isomer,energy
CC(C)C(=O)N[C@@H](Cl)[C@H](O)Cl,0
CC(C)N(C=O)[C@@H](Cl)[C@H](O)Cl,48 ± 3
CC(C)[C@H](O)N1O[C@H](Cl)[C@@H]1Cl,299 ± 3

isomer,energy
C=C(C)P(C)Cl,0
C=C(Cl)P(C)C,69 ± 2
CP1CC1(C)Cl,81 ± 2
C=P(Cl)=C(C)C,188 ± 2

isomer,energy
B1CC=NC1,0
BC(=C)N=C,107 ± 2
B=C/C=N\C,168 ± 1
C=NC1BC1,172 ± 1
C=[N+]=C1[BH2-]C1,198 ± 1